Computed reactions, easiest found (gas phase, electronic energies; reactants and products apart; machine-learned potential, ±0.03 eV)

reactant: CCC(COC)(NCS)ON
product: CCC(COC)([NH2+]C[S-])ON
barrier: 1.34 eV
reaction energy: 0.64 eV

reactant: CCC(COC)(NCS)ON
product: C=NC(CC)(COC)ON.S
barrier: 1.85 eV
reaction energy: 0.71 eV

reactant: C/C=C(/C)SN.NP/N=C/F
product: CC[C@](C)(SN)[C@@H](F)/N=P/N
barrier: 1.12 eV
reaction energy: -1.39 eV

reactant: C/C=C(/C)SN.NP/N=C/F
product: C=C[C@](C)(SN)[C@@H](F)NPN
barrier: 1.29 eV
reaction energy: -0.89 eV

reactant: C/C=C(/C)SN.NP/N=C/F
product: C/C=C(/C)SNC(F)NPN
barrier: 1.44 eV
reaction energy: -0.95 eV